Calculated reaction energies (electronic energies, gas phase; machine-learned potential)

{
  "reactant": "CC(=C=S)OC1CO1",
  "reactions_kcal_mol": [
    {
      "product": "CC(=O)C(=S)CC=O",
      "reaction_energy": -49.3,
      "error": 0.6
    },
    {
      "product": "CC1=C([S-])OCC=[O+]1",
      "reaction_energy": -6.7,
      "error": 2.1,
      "type": "[1,4] shift of a group"
    },
    {
      "product": "CC#CSOCC=O",
      "reaction_energy": 0.0,
      "error": 0.6
    },
    {
      "product": "CC(=C=S)OCC=O",
      "reaction_energy": -16.8,
      "error": 0.6
    },
    {
      "product": "CC(=O)OC(C)=C=S",
      "reaction_energy": -42.1,
      "error": 0.6
    }
  ]
}